Computed activation energies (gas phase, electronic energies; closed-shell steps only)

C=CC(S/C=C\C(F)(F)F)S(C)(=O)=O

| product | barrier (kJ/mol) |
|---|---|
| C/C=C/S(C)(=O)=O.FC(F)(F)C=C=S | 191 ± 4 |
| C=C=CS(C)(=O)=O.FC(F)(F)CC=S | 257 ± 4 |
| C=CC(S/C=C\C(F)(F)F)S(=C)(=O)O | 276 ± 4 |
| CS(=O)(=O)C1(S/C=C\C(F)(F)F)CC1 | 292 ± 4 |

C=CC(C)S/C=C/C1CC1

| product | barrier (kJ/mol) |
|---|---|
| C/C=C\CC(C=S)C1CC1 | 131 ± 3 |

C=CC(CC(=O)O)S/C=C\C#CC

| product | barrier (kJ/mol) |
|---|---|
| CC#C/C=C\S[C@@H]1C=C(O)O[C@H]1C | 325 ± 4 |

C=CC(S/C=C/N(C)C)c1ccccc1

| product | barrier (kJ/mol) |
|---|---|
| C=C/C=C1\C=CC=C[C@@H]1[C@H](C=S)N(C)C | 173 ± 4 |

C=CCS/C=C/C

| product | barrier (kJ/mol) |
|---|---|
| C=CCC(C)C=S | 102 ± 2 |
| C=CC.CC=C=S | 197 ± 2 |
| C=C=C.CCC=S | 252 ± 2 |
| CC1CC=CSC1 | 266 ± 2 |

C=CC(S/C=C\C(F)F)C(=O)OC

| product | barrier (kJ/mol) |
|---|---|
| COC(=O)/C=C/CC(C=S)C(F)F | 122 ± 4 |
| C=CC([C]O)S/C=C\C(F)F.C=O | 455 ± 4 |

C=CCS/C=C/Oc1ccccc1

| product | barrier (kJ/mol) |
|---|---|
| C=CCC(C=S)Oc1ccccc1 | 132 ± 4 |
| C1=CSCC(Oc2ccccc2)C1 | 260 ± 4 |

C=CC(S/C=C/C(C)C)[N+](=O)[O-]

| product | barrier (kJ/mol) |
|---|---|
| C=C/C=[N+](\[O-])OC(C=S)C(C)C | 133 ± 4 |
| CC(C)/C=C/S/C=C/CON=O | 148 ± 4 |
| C=CC(ON=O)S/C=C/C(C)C | 204 ± 4 |
| C=CC(N=O)S(=O)/C=C/C(C)C | 352 ± 9 |